Reactions found by calculation (gas phase, electronic energies; ±0.7 kcal/mol)

reactant: C/[C:1](F)=C1/[C@H]([SiH3])C[C@H:3]([NH2:4])[O:2]1
product: C[C@@H:1](F)C([C@H]([SiH3])C[CH:3]=[NH:4])=[O:2]
bonds: broken O2–C3, N4–H5; formed C1–H5
reaction energy: -2.1 kcal/mol
barrier: 43.5 kcal/mol

reactant: C/C(F)=C1/[C@H]([SiH3])C[C@H:2]([NH2:3])[O:1]1
product: C/C(F)=C(/C([SiH3])C[CH:2]=[NH:3])[OH:1]
bonds: broken O1–C2, N3–H4; formed O1–H4
reaction energy: +9.3 kcal/mol
barrier: 49.9 kcal/mol

reactant: C/C(F)=C1\O[C@@H:1]([NH2:2])[CH2:3][C@H]1[SiH3]
product: C/C(F)=C(\O[CH:1]=[NH:2])C([SiH3])[CH3:3]
bonds: broken C1–C3, N2–H4; formed C3–H4
reaction energy: +12.6 kcal/mol
barrier: 101.6 kcal/mol